Isomers by computed energy, kcal/mol (electronic energies, gas phase; best shapes found; ±0.6 kcal/mol)

| isomer | energy |
|---|---|
| COC(=O)C(C)(N)C=O | 0.0 |
| CO[C@]1(O)N[C@@]1(C)C=O | 31.9 |
| CO[C@]1(O)N[C@]1(C)C=O | 32.6 |

| isomer | energy |
|---|---|
| CC1=NCC(C)(N)N1 | 0.0 |
| CC(=N)C/N=C(/C)N | 8.8 |
| C=NC(C)NC(C)=N | 17.9 |

| isomer | energy |
|---|---|
| C=C(C)C(F)=C=C=O | 0.0 |
| CC1=C(F)C(=C=O)C1 | 5.2 |
| C=C1CC(O)=C=C1F | 21.1 |
| CC1=C(F)C#COC1 | 62.8 |

| isomer | energy |
|---|---|
| CNC1(F)CC=CC1 | 0.0 |
| C/C=C\C/C(F)=N/C | 10.2 |
| C/C=C\C/C(F)=N\C | 13.1 |

| isomer | energy |
|---|---|
| CC(C)SCC(C)(C)C | 0.0 |
| CCC(C)(C)SC(C)C | 1.5 |
| CCC(C)CSC(C)C | 2.3 |

| isomer | energy |
|---|---|
| CC1=CCC(C)=C(F)O1 | 0.0 |
| CC#CCC(C)C(=O)F | 5.1 |
| C/C=C1\CC1(C)C(=O)F | 9.3 |
| CC#CC/C(C)=C(\O)F | 27.0 |